Lowest calculated barriers found (electronic energies, gas phase; reactants and products apart; closed-shell steps only; machine-learned potential)

**C=C=CBr**
  C#CCBr   barrier 2.39 ± 0.09 eV   ΔE = 0.02 ± 0.01 eV
  BrC1=CC1   barrier 2.87 ± 0.09 eV   ΔE = 0.89 ± 0.01 eV

**Cc1c[nH]cn1.N=CO/N=C\F**
  C[C@]1([C@H](F)NOC=N)C=NC=N1   barrier 1.83 ± 0.04 eV   ΔE = -0.04 ± 0.04 eV
  C[C@H]1N=CN[C@@H]1/N=C\O/N=C\F   barrier 2.81 ± 0.04 eV   ΔE = 0.20 ± 0.04 eV

**CC=C=CCOC=N**
  C=C/C(=C/C)NC=O   barrier 1.79 ± 0.02 eV   ΔE = -1.34 ± 0.02 eV
  C=C/C=C/C.N=C=O   barrier 2.18 ± 0.02 eV   ΔE = -1.04 ± 0.02 eV
  CC#CC1COCN1   barrier 2.22 ± 0.03 eV   ΔE = 0.10 ± 0.02 eV
  C#N.CC=C=CCO   barrier 2.93 ± 0.02 eV   ΔE = 0.58 ± 0.02 eV

**CCCN1CCC(C)(O)C1**
  CCCN1C=C(C)CC1.O   barrier 3.18 ± 0.03 eV   ΔE = 0.55 ± 0.03 eV
  C=C1CCN(CCC)C1.O   barrier 3.25 ± 0.03 eV   ΔE = 0.77 ± 0.03 eV
  CCCN(C)CCC(C)=O   barrier 3.73 ± 0.03 eV   ΔE = 0.31 ± 0.03 eV
  C.CCCN1CCC(=O)C1   barrier 4.01 ± 0.03 eV   ΔE = 0.41 ± 0.03 eV

**C=C(SN)C(C)CO**
  C/C=C(/C)SN.C=O   barrier 2.00 ± 0.02 eV   ΔE = 0.83 ± 0.02 eV
  C[C@H]1CO[C@@]1(C)SN   barrier 3.04 ± 0.02 eV   ΔE = 0.25 ± 0.02 eV
  C[C@H]1COC[C@H]1SN   barrier 3.27 ± 0.02 eV   ΔE = -0.20 ± 0.02 eV
  C=C(CC)SN.C=O   barrier 4.06 ± 0.02 eV   ΔE = 0.88 ± 0.02 eV
  C=C(SN)C(O)CC   barrier 4.61 ± 0.02 eV   ΔE = 0.03 ± 0.02 eV

**CC(=O)OC=C=C[Si](C)(C)C**
  C#CC(OC(C)=O)[Si](C)(C)C   barrier 2.04 ± 0.04 eV   ΔE = 0.18 ± 0.03 eV
  C=C=O.C[Si](C)(C)/C=C\C=O   barrier 2.42 ± 0.04 eV   ΔE = 0.74 ± 0.03 eV
  C=C=O.C[Si](C)(C)/C=C/C=O   barrier 2.43 ± 0.03 eV   ΔE = 0.66 ± 0.03 eV
  C=C=O.C[Si](C)(C)C=C=CO   barrier 3.28 ± 0.03 eV   ΔE = 1.62 ± 0.03 eV
  CC=O.C[Si](C)(C)C#CC=O   barrier 3.29 ± 0.04 eV   ΔE = 1.01 ± 0.03 eV
  C.C=[Si](C)C=C=COC(C)=O   barrier 4.11 ± 0.03 eV   ΔE = 2.20 ± 0.03 eV

**C=CC=C=Cc1ccc(C(F)(F)F)cc1**
  C#C/C=C\Cc1ccc(C(F)(F)F)cc1   barrier 2.85 ± 0.05 eV   ΔE = 0.18 ± 0.05 eV

**C[C@H]1N[C@]1(C)[C@H](C)NN**
  CC(=N)[C@@]1(C)N[C@@H]1C.N   barrier 3.34 ± 0.03 eV   ΔE = -0.69 ± 0.03 eV

**CO/C=C/S.N=C1CON1**
  CO[C@H](C=S)[C@@]1(N)CON1   barrier 0.65 ± 0.03 eV   ΔE = -0.86 ± 0.03 eV
  CO[C@H](C=S)[C@]1(N)CON1   barrier 0.75 ± 0.03 eV   ΔE = -0.80 ± 0.03 eV
  CO/C=C/SC(=N)CON   barrier 1.27 ± 0.03 eV   ΔE = -1.27 ± 0.03 eV
  COC(CS)N1OCC1=N   barrier 1.66 ± 0.03 eV   ΔE = -1.20 ± 0.03 eV
  COCC(S)NC1=CON1   barrier 2.02 ± 0.03 eV   ΔE = -0.29 ± 0.03 eV

**C#C[C@]1(C)[C@@H](Cl)N1CF**
  C=C=C(C)C(Cl)/N=C\F   barrier 1.51 ± 0.03 eV   ΔE = -0.89 ± 0.03 eV
  C=C=C(C)C(Cl)/N=C/F   barrier 1.59 ± 0.03 eV   ΔE = -0.88 ± 0.03 eV
  C#CC(C)(Cl)/C=N/CF   barrier 1.94 ± 0.09 eV   ΔE = -0.62 ± 0.03 eV
  C#CC(=C)C(Cl)NCF   barrier 2.38 ± 0.03 eV   ΔE = -0.55 ± 0.03 eV
  C=NC(Cl)C(C)=C=CF   barrier 2.66 ± 0.03 eV   ΔE = -0.36 ± 0.03 eV
  C#C[C@@](C)(N=C)[C@H](F)Cl   barrier 2.81 ± 0.03 eV   ΔE = -0.46 ± 0.03 eV

**CCC(CCl)[SiH2]C1=NC1**
  [C-]#[N+]C[SiH2]C(CC)CCl   barrier 1.14 ± 0.03 eV   ΔE = -0.67 ± 0.03 eV
  C=CCC.Cl[SiH2]C1=NC1   barrier 1.72 ± 0.03 eV   ΔE = -0.16 ± 0.03 eV
  C=C(CC)[SiH2]C1=NC1.Cl   barrier 2.52 ± 0.03 eV   ΔE = 0.72 ± 0.03 eV
  CC[C@H](CCl)[Si@@H]1N=C1C   barrier 2.81 ± 0.09 eV   ΔE = -0.90 ± 0.03 eV
  CCC(CCl)/[SiH]=C1\CN1   barrier 3.32 ± 0.03 eV   ΔE = 1.09 ± 0.03 eV

**CC(=O)C=C=CO**
  CC1(O)C=C1C=O   barrier 1.73 ± 0.01 eV   ΔE = 0.98 ± 0.01 eV
  Cc1ccc(O)o1   barrier 1.92 ± 0.01 eV   ΔE = -1.28 ± 0.01 eV
  C/C(O)=C/C#CO   barrier 2.00 ± 0.01 eV   ΔE = 0.52 ± 0.01 eV
  CC(=O)/C=C\C=O   barrier 2.26 ± 0.01 eV   ΔE = -0.85 ± 0.01 eV
  CC(O)=C=C=CO   barrier 2.84 ± 0.01 eV   ΔE = 0.81 ± 0.01 eV
  C/C(O)=C\C#CO   barrier 3.69 ± 0.01 eV   ΔE = 0.66 ± 0.01 eV